Calculated barriers (electronic energies, gas phase; relative to separate molecules; ±0.5 kcal/mol)

Reactant: COC(=O)C=O.Oc1ccccc1
Product: COC(=O)[C@H]1O[C@@]2(O)C=C[C@@H]1C=C2
Barrier: 29 kcal/mol

Reactant: COC(=O)C=O.Oc1ccccc1
Product: CO[C@](O)(C=O)[C@H]1C=CC=CC1=O
Barrier: 29 kcal/mol

Reactant: COC(=O)C=O.Oc1ccccc1
Product: COC(=O)[C@H]1O[C@@H]2C=C[C@H]1C=C2O
Barrier: 36 kcal/mol

Reactant: COC(=O)C=O.Oc1ccccc1
Product: O=CC(=O)OCC1(O)C=CCC=C1
Barrier: 72 kcal/mol